Isomers, calculated energies in kcal/mol (electronic energies, gas phase; best shapes found)

C=N/C=C(/C)C(N)=O  0
Cc1cn(C)nc1O  2 ± 1
Cc1cn(C)[nH]c1=O  8 ± 1
C=N/C=C(/C)C(=N)O  14 ± 1
CC1C=[N+](C)N=C1[O-]  23 ± 1
CC1=C([O-])[NH+]=NC1C  37 ± 1
C/N=C/C(C)=C1\NO1  79 ± 1

CCC/C(C=O)=C/F  0
C[C@H]1CC[C@]1(F)C=O  3 ± 1
CCCC(=C=O)CF  3 ± 1
C[C@H]1C[C@@]1(C=O)CF  5 ± 1
C=C(C)/C(=C\O)CF  6 ± 1
C/C=C/C(=C\O)CF  6 ± 1
C=CC/C(=C/O)CF  11 ± 1

S=C=CC1CC(CCl)=N1  0
C#CS/C(CCl)=N\C=C  11 ± 1
C#CS/C(CCl)=N/C=C  14 ± 1
C#CSC1(CCl)CC=N1  18 ± 1
C=C=[S+]C1(CCl)C=C[N-]1  67 ± 2

CNCC1CN=CC(=S)O1  0
CN/C=C/C/N=C\C(=O)S  8 ± 1
CNC/C=C/N=C\C(=O)S  10 ± 1
CN/C=C/C/N=C\C(O)=S  11 ± 1
C[NH+]1CC2CN=CC1([S-])O2  13 ± 1
CNCC1=[O+]C([S-])=CNC1  44 ± 2
CNCC1CN=C=C(S)O1  54 ± 1

C=CC(=C=NC)C(C)Br  0
C=CN(C)C#CC(C)Br  19 ± 1
C/C=[N+](/C)[C-]=C=C(C)Br  48 ± 1
[CH-]=C[NH+](C)C#CC(C)Br  97 ± 1

C/C(C=O)=N/CCBr  0
CC1=COCN1CBr  2 ± 1
C=[N+](CBr)/C(C)=C\[O-]  24 ± 1
CC1[C]OCN1CBr  43 ± 1

CC#CC/C(O)=N/O  0
C/C=C1\CC1(O)N=O  29 ± 1
C=C=C1CC1(O)NO  41 ± 1

C=C=CC1(F)C[BH-](S)C(=[NH2+])C1  0
C=C=CC(C)(F)CC(=[NH2+])B[S-]  5 ± 1
C=C=CC1(F)C=C(N)[BH-]([SH2+])C1  19 ± 1
C=C=CC1(F)C[BH-]2SC2([NH3+])C1  19 ± 1
C=C=CC1(F)C=C([NH3+])[BH-](S)C1  22 ± 1

BN(N)CC=O  0
BN(N)/C=C\O  2 ± 1
N/N=C/C1[BH2-][OH+]1  28 ± 1

C=NCC(=O)C(C)N  0
C/C=C1/CN(N)CO1  21 ± 1
CC=C=CN(N)CO  43 ± 1